Calculated reactions (electronic energies, gas phase; relative to separate molecules; ±0.03 eV)

**C#CC/C=C/CCl.C#[N+][O-]**

| product | barrier (eV) | kind |
|---|---|---|
| C#CC[C@@H]1ON=C[C@H]1CCl | 0.58 | [3+2] cycloaddition |
| ClC/C=C/Cc1ccno1 | 0.60 | [3+2] cycloaddition |
| ClC/C=C/Cc1cnoc1 | 0.66 | [3+2] cycloaddition |
| C=NOC#CC/C=C/CCl | 1.87 | addition |

**C#[N+][O-].[SiH3]/C=C\CCl**

| product | barrier (eV) | kind |
|---|---|---|
| [SiH3][C@@H]1C=NO[C@@H]1CCl | 0.39 | [3+2] cycloaddition |
| [SiH3][C@@H]1ON=C[C@@H]1CCl | 0.44 | [3+2] cycloaddition |
| C#N.O[SiH2]/C=C\CCl | 1.95 |  |
| [O-][N+]#CC([SiH3])CCCl | 2.68 | addition |

**C#[N+][O-].Fc1ccc(/C=C\CCl)cc1**

| product | barrier (eV) | kind |
|---|---|---|
| Fc1ccc([C@@H]2C=NO[C@@H]2CCl)cc1 | 0.69 | [3+2] cycloaddition |
| C=CC(O/N=C\Cl)c1ccc(F)cc1 | 1.50 |  |